Lowest calculated barriers found (electronic energies, gas phase; from a machine-learned potential)

reaction, barrier, reaction energy (kcal/mol)
C1=C2OC2NO1 -> [O-]c1c[nH+]oc1 | 2 ± 1 | -64 ± 1
C1=C2OC2NO1 -> N=CC(=O)C=O | 9 ± 2 | -109 ± 1
C[C@]12C[C@]1(Br)[C@@H]2Br -> CC1(Br)C=C(Br)C1 | 27 ± 1 | -19 ± 1
C[C@]12C[C@]1(Br)[C@@H]2Br -> C=C(Br)/C(C)=C/Br | 41 ± 1 | -24 ± 1
C[C@]12C[C@]1(Br)[C@@H]2Br -> C=C(C)/C(Br)=C/Br | 46 ± 1 | -23 ± 1
C[C@]12C[C@]1(Br)[C@@H]2Br -> C=C1[C@H](Br)[C@@]1(C)Br | 58 ± 2 | -3 ± 1
C[C@]12C[C@]1(Br)[C@@H]2Br -> CC1=CC1(Br)CBr | 58 ± 1 | 0 ± 1
C[C@]12C[C@]1(Br)[C@@H]2Br -> CC1=C(CBr)C1Br | 58 ± 2 | -1 ± 1